Calculated reaction path (gas phase, electronic energies; ±0.5 kcal/mol)

[N-]=[N+]=NC(=O)CCl → ClCc1nnno1 (ring closure (ring of 5))

Reactant (Å):
C -0.6 -0.9 0.9
C 0.0 -0.3 -0.3
O 0.3 -0.9 -1.3
N 0.2 1.1 -0.2
N 0.8 1.6 -1.2
N 1.3 2.1 -2.0
Cl 0.5 -0.9 2.3
H -1.5 -0.3 1.2
H -0.9 -1.9 0.7

Transition state (Å), 18.8 kcal/mol above it:
C -0.3 -0.9 0.9
C 0.0 0.1 -0.1
O -0.3 1.3 0.0
N 0.7 -0.3 -1.2
N 0.8 0.9 -1.9
N 0.5 1.9 -1.6
Cl -2.1 -1.2 1.0
H 0.0 -0.6 1.9
H 0.2 -1.8 0.6

Product (Å), at 13.8 kcal/mol:
C -0.3 -0.9 0.9
C 0.1 0.0 -0.2
O -0.2 1.3 -0.1
N 0.7 -0.3 -1.3
N 0.8 0.9 -1.9
N 0.3 1.8 -1.3
Cl -2.1 -1.1 1.0
H -0.0 -0.5 1.9
H 0.1 -1.9 0.8

Bond lengths, start to saddle to product (Å; atoms in order): O3-N6 3.29, 1.89, 1.43


FC#COC1CCC1 → C1=CCC1.O=C=CF

Reactant (Å):
F 0.6 -3.8 1.5
C 0.9 -2.8 0.8
C 1.2 -1.8 0.1
O 1.5 -0.8 -0.7
C 0.6 0.3 -0.6
C 0.3 1.0 0.7
C -1.1 1.2 0.1
C -0.9 0.1 -0.9
H 1.1 1.0 -1.4
H 1.0 1.8 1.0
H 0.3 0.2 1.5
H -1.1 2.2 -0.3
H -1.9 1.1 0.8
H -1.2 -0.8 -0.5
H -1.2 0.2 -1.9

Transition state (Å), 35.0 kcal/mol above it:
F 0.9 -2.2 2.7
C 0.6 -1.8 1.5
C 1.1 -2.0 0.3
O 1.2 -1.6 -0.8
C 0.7 0.4 -0.8
C 0.3 0.7 0.5
C -1.2 0.9 0.1
C -0.8 0.4 -1.3
H 1.6 0.6 -1.4
H 0.9 1.4 1.1
H 0.4 -0.3 1.1
H -1.5 1.9 0.1
H -1.9 0.3 0.7
H -1.1 -0.6 -1.5
H -1.0 1.0 -2.1

Product (Å), at -15.1 kcal/mol:
F 0.4 -3.0 2.2
C 0.7 -2.0 1.4
C 1.0 -2.2 0.1
O 1.2 -2.4 -1.0
C 0.7 0.9 -0.8
C 0.4 1.4 0.4
C -1.1 1.2 0.2
C -0.7 0.6 -1.2
H 1.6 0.7 -1.3
H 0.9 1.8 1.2
H 0.6 -1.0 1.8
H -1.7 2.1 0.1
H -1.6 0.4 0.8
H -1.0 -0.5 -1.4
H -1.1 1.1 -2.1

Changing bonds at start, saddle and product (Å; atoms numbered as listed): O4-C5 1.44, 2.02, 3.31; C6-H11 1.09, 1.26, 2.76; C2-H11 3.11, 1.52, 1.07